Easiest calculated reactions found for CC(=O)CCl, by partner (gas phase, no zero-point energy; relative to separate molecules; from a machine-learned potential, ±2 kJ/mol)

| partner | products | barrier (kJ/mol) | reaction energy (kJ/mol) |
|---|---|---|---|
| hydroxylamine | CC(O)(CCl)NO | 110 | -65 |
| hydrazine | CC(O)(CCl)NN | 108 | -67 |
| hydrogen chloride | CC(O)(Cl)CCl | 98 | -46 |
| 1-methoxybutadiene | C=C(CCl)OC(C)/C=C\OC | 161 | -21 |
| 2-methoxybutadiene | COC1=CCC(C)(CCl)OC1 | 137 | -95 |
| hydrogen fluoride | CC(O)(F)CCl | 137 | -51 |
| dimethylborane | CB(C)OC(C)CCl | 28 | -229 |
| hydrogen bromide | CC(O)(Br)CCl | 75 | -48 |
| hydrogen cyanide | C/C(=C\Cl)OC=N | 161 | 10 |
| phosphine | CC(O)(P)CCl | 179 | -51 |